Lowest calculated barriers found (gas phase, electronic energies; products in contact; ±0.4 kcal/mol)

Start: C=[N+](C)CN

| product | barrier (kcal/mol) | reaction energy (kcal/mol) | kind |
|---|---|---|---|
| CN1C[NH2+]C1 | 37.7 | +22.2 | ring closure (ring of 4) |
| C=NC[NH2+]C | 65.6 | +7.6 | [1,3] shift of a group |
| C=[N+]1CC1.N | 74.7 | +32.8 | loss of ammonia |
| C=[N+](C)[C]N.[H][H] | 91.1 | +67.1 | loss of hydrogen |
| [CH]N(C)C=[NH2+].[H][H] | 100.6 | +74.9 | loss of hydrogen |
| C=[N+](C)C=N.[H][H] | 130.4 | +45.9 | loss of hydrogen |

---

Start: C=[N+](C)CC(N)=O

| product | barrier (kcal/mol) | reaction energy (kcal/mol) | kind |
|---|---|---|---|
| CN1COC(=[NH2+])C1 | 6.5 | +4.6 | ring closure (ring of 5) |
| C=[N+](C)CC(=N)O | 52.4 | +13.2 | [1,3] hydrogen shift |
| C=NCC(=[NH2+])OC | 61.1 | +13.5 | [1,4] shift of a group |
| C=[N+](C)C(=O)CN | 72.7 | +21.3 |  |
| C=NC.[NH2+]=C1CO1 | 73.1 | +64.6 |  |

---

Start: C=[N+](C)CCN

| product | barrier (kcal/mol) | reaction energy (kcal/mol) | kind |
|---|---|---|---|
| CN1CC[NH2+]C1 | 4.0 | -2.2 | ring closure (ring of 5) |
| C1C[NH2+]1.C=NC | 41.6 | +35.3 |  |
| C=NCC[NH2+]C | 63.9 | +0.3 | [1,4] shift of a group |

---

Start: C=[N+](C)CC=O

| product | barrier (kcal/mol) | reaction energy (kcal/mol) | kind |
|---|---|---|---|
| C=[N+]1CCOC1 | 53.6 | +1.1 |  |
| C=NC/C=[O+]\C | 64.7 | +33.4 | [1,4] shift of a group |
| C=[N+](C)/C=C/O | 66.8 | +2.0 | [1,3] hydrogen shift |
| C.C=NCC#[O+] | 76.7 | +38.4 | loss of methane |